Calculated barriers (gas phase, electronic energies; from a machine-learned potential)

Start: C/C=C(\O)CSC

| product | barrier (kcal/mol) | kind |
|---|---|---|
| C=C(O)CC.C=S | 45.1 ± 0.5 |  |
| C=C(O)C(C)SC | 64.2 ± 2.1 | [1,3] shift of a group |
| CCC(=O)CSC | 65.7 ± 0.5 | [1,3] hydrogen shift |
| CC(C)C1(O)CS1 | 78.7 ± 0.5 |  |
| CC=C=CSC.O | 81.9 ± 0.5 | loss of water |
| CC=C=O.CSC | 92.2 ± 0.5 |  |